Lowest calculated barriers found (gas phase, no zero-point energy; reactants and products apart; machine-learned potential)

reaction, barrier, reaction energy (kcal/mol)
BC1(C)CC1=C>>C=C1BC(C)C1,28.1 ± 0.4,-12.7 ± 0.4
CC(C)[C@@](O)(F)[C@H](C)F>>CC(C)C(=O)C(C)F.F,44.7 ± 0.6,+11.0 ± 0.6
CC(C)[C@@](O)(F)[C@H](C)F>>CC(C)=C(O)C(C)F.F,57.2 ± 0.6,+19.8 ± 0.6
CC(C)[C@@](O)(F)[C@H](C)F>>C=CC(O)(F)C(C)C.F,58.5 ± 0.6,+17.1 ± 0.6
CC(C)[C@@](O)(F)[C@H](C)F>>C/C(F)=C(\O)C(C)C.F,62.0 ± 0.6,+23.7 ± 0.6
CC(C)[C@@](O)(F)[C@H](C)F>>CC(C)=C(F)C(C)F.O,84.7 ± 0.6,+23.1 ± 0.6
CC(C)[C@@](O)(F)[C@H](C)F>>C/C(F)=C(/F)C(C)C.O,87.8 ± 0.6,+26.2 ± 0.6
CC1=CC1(N)F.Clc1coc(Cl)n1>>C[C@@]12[C@@H]([C@@H]3O[C@@]1(Cl)N=C3Cl)[C@]2(N)F,16.9 ± 0.9,-31.7 ± 0.9
CC1=CC1(N)F.Clc1coc(Cl)n1>>C[C@@]12[C@@H]3O[C@@](Cl)(N=C3Cl)[C@@H]1[C@]2(N)F,18.4 ± 0.9,-31.9 ± 0.9
CC1=CC1(N)F.Clc1coc(Cl)n1>>CC1=C[C@@]1(F)N[C@]1(Cl)N=C(Cl)CO1,39.5 ± 1.0,-13.4 ± 0.9
CC1=CC1(N)F.Clc1coc(Cl)n1>>C=C1[C@@H]([C@@]2(Cl)COC(Cl)=N2)[C@@]1(N)F,45.1 ± 0.9,-20.7 ± 0.9
CC1CC=C1F.OC/N=C(/F)Br>>C[C@@H]1C[C@@H]([C@@](F)(Br)/N=C/O)[C@@H]1F,32.3 ± 0.8,-42.5 ± 0.8
C/C=C(C)\C(CC)=N/C>>C=N/C(CC)=C(/C)CC,39.5 ± 0.7,+3.5 ± 0.6
OC/C(S)=C\CS>>C=C/C(S)=C/O.S,47.9 ± 0.5,+9.9 ± 0.5
OC/C(S)=C\CS>>O/C=C(/S)CCS,49.1 ± 2.1,-6.4 ± 0.5
OC/C(S)=C\CS>>C=CC(S)(S)CO,51.8 ± 2.1,+1.5 ± 0.5
OC/C(S)=C\CS>>C=CC(=S)CO.S,53.9 ± 0.5,+13.2 ± 0.5
OC/C(S)=C\CS>>OCC(=S)CCS,55.4 ± 0.5,-3.4 ± 0.5
OC/C(S)=C\CS>>OC[C@@H](S)[C@H]1CS1,61.2 ± 0.5,-3.8 ± 0.5
OC/C(S)=C\CS>>SCCC1(S)CO1,69.6 ± 0.5,+10.8 ± 0.5